[1,5] shift of a group, calculated barrier and reaction energy (electronic energies, gas phase; closed-shell steps only; from a machine-learned potential)

(barrier, reaction energy; kJ/mol)
C=C/N=C(/C)NBr → CC(=N)/N=C/CBr: 130 ± 9, -113 ± 2
OCC1C=C[NH+]=C1c1ccc(F)cc1 → OCC1C=[NH+]C(c2ccc(F)cc2)=C1: 136 ± 4, 31 ± 4
CC12C=CCC1=NC=N2 → CC12CC=CC1=NC=N2: 155 ± 3, -13 ± 3
C#C/N=C\C[SiH2]C → C=CN=C=C[SiH2]C: 159 ± 2, -56 ± 2
CC1=NC(C)(S)C(CCl)=C1 → CC1=CC(C)(CCl)C(S)=N1: 191 ± 3, 0 ± 3
C=C/C(C)=C(/OC)SN → COC(=S)/C(C)=C\CN: 222 ± 9, -70 ± 3
CC12C=CCC1=NC=N2 → Cn1cnc2c1C=CC2: 224 ± 3, -41 ± 3
COC(C)(F)C(=O)/C=C\CS → C=C/C=C(\OS)C(C)(F)OC: 229 ± 3, 121 ± 3
C=C(Cl)/C=C(/C)C(C)F → C/C=C(C)\C=C(\Cl)CF: 253 ± 3, 13 ± 3
C=C/C([SiH3])=C(\CC)COC → C=C(COC)/C([SiH3])=C\CC: 298 ± 3, -7 ± 3
C=C(Cl)/C=C(/C)C(C)F → CC/C(Cl)=C\C(C)=C/F: 323 ± 3, 6 ± 3
CC=C=C(/C=C\O)NN → C#C/C(=C\C(C)O)NN: 370 ± 3, 35 ± 3